Calculated relative energies of isomers, kJ/mol (gas phase, no zero-point energy; best shapes found; from a machine-learned potential)

OC1=C(Br)CCC(=S)C1 < CC(=O)C1(Br)CCC1=S < CCC1(Br)C(=O)CC1=S < C=C(S)CC(=O)C(=C)Br < O=C1C[C@@]2(S)CC[C@@]12Br
0, 62 ± 3, 73 ± 3, 83 ± 3, 95 ± 3

CC1=C(CCl)CCCC1=O < CC1=C(O)CCC=C1CCl < C[C@@]12C(=O)[C@@H]1CC[C@@H]2CCl < CC/C=C(/CCl)C(C)=C=O < C=CC/C(CCl)=C(/C)C=O
0, 48 ± 3, 123 ± 3, 125 ± 3, 129 ± 3

C=C1CC=C1C(C)ON < C=C=C(C=C)C(C)ON < C=C1CC([NH2+][O-])/C1=C/C < CC1=CC=C1C(C)ON
0, 20 ± 3, 55 ± 3, 136 ± 3

C=C1C(Cl)=NC1(C)CO < C=C1[C@@]2(C)CO[C@]1(Cl)N2 < CC12COCC1=C(Cl)N2 < C=C=C(Cl)/N=C(/C)CO
0, 46 ± 3, 58 ± 3, 69 ± 3

O=NN/C(O)=N/O < N/C(=N/O)ON=O < [O-]C(=N\O)/[NH+]=N\O < O/N=C1/NN(O)O1
0, 46 ± 2, 116 ± 2, 213 ± 2

C/C=N/C(=O)C(C)CC < C/C=N/[C@@H]1OCC[C@@H]1C < CCN[C@@H]1OC=C[C@@H]1C < C=C/N=C/C(C)CCO < C=CCCO/C=N\CC
0, 42 ± 3, 64 ± 3, 95 ± 3, 119 ± 3

CC(F)/C(CS)=C(\O)CC=N < C=C(OC=N)[C@H](CS)[C@@H](C)F < C[C@@H](F)/C(CS)=C1/C[C@H](N)O1
0, 16 ± 3, 27 ± 3

C/C=C(/C)CNP < C=CC(C)(P)CN < C[C@@H]1NC[C@@]1(C)P
0, 18 ± 2, 40 ± 2

CC(=S)C(=S)Cl < C=C(S)C(=S)Cl < SC1=C(Cl)SC1 < SC1=C(SCl)C1 < [S-]C1C[S+]=C1Cl
0, 1 ± 2, 17 ± 2, 154 ± 2, 188 ± 9

C/C(Cl)=C1/SC1=S < C/C(Cl)=C1\SC1=S < CC(=C=C=S)SCl < CC1(Cl)SC1=C=S < CC1=C(C(=S)Cl)S1
0, 6 ± 2, 33 ± 2, 39 ± 2, 70 ± 2